[R]C(CC=C)=NO: calculated barriers for 21 substituents R (electronic energies, gas phase; closed-shell steps only; lowest routes found; from a machine-learned potential, ±0.6 kcal/mol)

R = allyl: C=CCC(CC=C)=NO → C=CCC1=NOC(C)C1

| R | barrier (kcal/mol) | reaction energy (kcal/mol) |
|---|---|---|
| acetyl | 50.0 | -15.3 |
| formyl | 50.6 | -14.5 |
| silyl | 50.7 | -17.1 |
| 2-hydroxyethyl | 51.2 | -16.9 |
| difluoromethyl | 51.3 | -14.6 |
| dimethylamino | 51.4 | -14.7 |
| propynyl | 51.4 | -15.4 |
| methylthio | 51.9 | -14.8 |
| carboxymethyl | 52.0 | -15.1 |
| aminomethyl | 52.1 | -14.4 |
| ethyl | 52.2 | -14.8 |
| cyanomethyl | 52.2 | -14.1 |
| chloro | 52.2 | -13.5 |
| allyl | 52.3 | -14.6 |
| methoxy | 52.3 | -13.1 |
| methoxymethyl | 52.6 | -14.1 |
| amino | 52.7 | -13.4 |
| cyclobutyl | 52.9 | -14.8 |
| dimethylphosphino | 53.2 | -14.0 |
| fluoro | 53.2 | -11.3 |
| trifluoromethoxy | 54.1 | -12.2 |